Lowest calculated barriers found (gas phase, electronic energies; products apart; closed-shell steps only; machine-learned potential)

C[C@@H]1C=C(N)C(=O)[C@](C)(O)C1

| product | reaction energy (kcal/mol) | barrier (kcal/mol) | kind |
|---|---|---|---|
| C[C@H]1C[C@@](C)(O)[C@]2(O)C(=N)[C@H]12 | 41 ± 1 | 51 ± 1 |  |
| C[C@@H]1C=C(N)[C@]2(O)O[C@]2(C)C1 | 25 ± 1 | 53 ± 1 |  |
| C[C@@H]1C[C@@]2(N)C[C@@](O)(C1)C2=O | 19 ± 1 | 68 ± 2 |  |
| CC(=O)CC(C)CC(N)=C=O | 29 ± 1 | 69 ± 1 |  |
| C.CC1C=C(N)C(=O)C(=O)C1 | 18 ± 1 | 95 ± 1 | loss of methane |

C=C=C(CC)C(=S)C#N

| product | reaction energy (kcal/mol) | barrier (kcal/mol) | kind |
|---|---|---|---|
| CCC#CCN=C=C=S | 46 ± 2 | 58 ± 1 | [3,3] sigmatropic shift |
| C=C.CC#CC(=S)C#N | 32 ± 1 | 60 ± 1 | loss of ethylene |
| C=C/C(=C\C)C(=S)C#N | -8 ± 1 | 69 ± 1 | [1,3] hydrogen shift |
| C=C=C1CCC(=N)C1=S | -4 ± 1 | 87 ± 2 |  |

C/C=N/NCOCC

| product | reaction energy (kcal/mol) | barrier (kcal/mol) | kind |
|---|---|---|---|
| C=N/N=C/C.CCO | 12 ± 1 | 60 ± 1 | loss of ethanol |
| CC#N.CCOCN | -18 ± 1 | 62 ± 1 |  |